Calculated reaction energies (electronic energies, gas phase; products apart, ions in contact; from a machine-learned potential, ±0.7 kcal/mol)

# COOc1ccccn1

| product | reaction energy (kcal/mol) | kind |
|---|---|---|
| COC1C=CC=NC1=O | -34 | [1,3] shift of a group |
| C=O.O=C1CC=CC=N1 | -27 | loss of formaldehyde |

# CS(=O)c1ncccc1Br

| product | reaction energy (kcal/mol) | kind |
|---|---|---|
| [CH2-][S+](O)c1ncccc1Br | 26 | [1,3] hydrogen shift |
| CS12=[O+]C13C=CC=NC=23.[Br-] | 53 | loss of bromide |
| C[S+]1OC2C=N[C-]1C(Br)=C2 | 71 | ring closure (ring of 6) |